Lowest calculated barriers found (gas phase, electronic energies; products apart; from a machine-learned potential)

# CC1=C(Br)C(F)OC1
1. Cc1cocc1Br.F; barrier 54 ± 1 kcal/mol, reaction energy 3 ± 1 kcal/mol
2. CC1(F)COC=C1Br; barrier 57 ± 1 kcal/mol, reaction energy 5 ± 1 kcal/mol
3. CC1=C(F)C(Br)OC1; barrier 61 ± 1 kcal/mol, reaction energy 6 ± 1 kcal/mol
4. C=C(C)[C@@]1(Br)O[C@H]1F; barrier 66 ± 2 kcal/mol, reaction energy 25 ± 1 kcal/mol
5. C=C(C)C(Br)C(=O)F; barrier 68 ± 2 kcal/mol, reaction energy -8 ± 1 kcal/mol
6. C=C(CO)/C(Br)=C/F; barrier 115 ± 1 kcal/mol, reaction energy 21 ± 1 kcal/mol


# CC[C@@](C)(F)O[C@H]1N[SiH2]1
1. C1=N[SiH2]1.CCC(C)(O)F; barrier 52 ± 1 kcal/mol, reaction energy 14 ± 1 kcal/mol


# CO[C@@H](C(O)O)[C@](O)(Cl)N=O
1. COC(C(=O)Cl)C(O)O.N=O; barrier 43 ± 1 kcal/mol, reaction energy 14 ± 1 kcal/mol
2. CO[C@@H](C=O)[C@](O)(Cl)N=O.O; barrier 50 ± 1 kcal/mol, reaction energy 17 ± 1 kcal/mol
3. CO/C(=C(/O)N=O)C(O)O.Cl; barrier 55 ± 1 kcal/mol, reaction energy 11 ± 1 kcal/mol
4. CO[C@H](Cl)[C@](O)(N=O)C(O)O; barrier 70 ± 1 kcal/mol, reaction energy -1 ± 1 kcal/mol


# C=C=N[C@@H]1C(N)=C[C@@H]1C
1. C[C@@H]1C=C(N)[C@@H]1CC#N; barrier 31 ± 1 kcal/mol, reaction energy -30 ± 1 kcal/mol
2. C=C=NCC(C)C=C=N; barrier 95 ± 1 kcal/mol, reaction energy 2 ± 1 kcal/mol


# C=COCC(C)(Cl)CN
1. C=CO/C=C(\C)CN.Cl; barrier 51 ± 1 kcal/mol, reaction energy 20 ± 1 kcal/mol
2. C=COCC(=C)CN.Cl; barrier 53 ± 1 kcal/mol, reaction energy 23 ± 1 kcal/mol
3. C=COC/C(C)=C/N.Cl; barrier 56 ± 1 kcal/mol, reaction energy 16 ± 1 kcal/mol
4. CC(Cl)(CN)CCC=O; barrier 74 ± 2 kcal/mol, reaction energy -17 ± 1 kcal/mol


# CCC(=S)[SiH](O)CP
1. CC[C@@H]1PC[Si@H](O)S1; barrier 48 ± 1 kcal/mol, reaction energy -37 ± 1 kcal/mol
2. CC/C(S)=[Si](\O)CP; barrier 58 ± 2 kcal/mol, reaction energy 21 ± 1 kcal/mol
3. C/C=C(/S)[SiH](O)CP; barrier 59 ± 1 kcal/mol, reaction energy 1 ± 1 kcal/mol
4. CCC(=S)[SiH]=O.CP; barrier 70 ± 1 kcal/mol, reaction energy 45 ± 1 kcal/mol